Loss of methane, calculated barrier (gas phase, no zero-point energy; closed-shell steps only)

barrier in kcal/mol
B[C@@H]1CCN[C@H](C)O1 → BC1CCN=CO1.C: 94 ± 1
CC/C(O)=C(\F)C(C)SO → C.CCC(=O)/C(F)=C/SO: 65 ± 1
CC(N)CSCS → C.N/C=C\SCS: 76 ± 1
CC/C=C(\NP)OCCl → C.C=C/C(=N/P)OCCl: 69 ± 1
C[C@@H]1NCO[C@H]1N → C.NC1C=NCO1: 91 ± 2
CC(N)CCC[SiH3] → C.N=CCCC[SiH3]: 86 ± 2